Calculated start, saddle point and product (gas phase, no zero-point energy; ±0.6 kcal/mol)

C/C=C1\[C@H](ON)NO[C@H]1O → C/C=C1\C=NOC1O.[NH3+][O-]

Start (Å)
C -1.891 0.960 -1.538
C -0.410 1.101 -1.404
C 0.358 0.413 -0.564
C 1.860 0.542 -0.419
O 2.565 0.113 -1.548
O 2.147 -0.216 0.734
N 1.194 -1.319 0.642
C -0.064 -0.646 0.410
O -0.617 0.019 1.543
N -0.839 -0.965 2.566
H -2.160 0.679 -2.555
H -2.290 0.217 -0.851
H -2.381 1.911 -1.327
H 0.074 1.828 -2.047
H 2.200 1.553 -0.218
H 2.260 -0.777 -1.752
H 1.204 -1.721 1.574
H -0.778 -1.377 0.029
H -0.433 -0.539 3.392
H -1.845 -0.951 2.710

Saddle point (Å), 26.6 kcal/mol above the start
C -1.847 0.978 -1.741
C -0.388 1.098 -1.448
C 0.299 0.304 -0.626
C 1.771 0.396 -0.307
O 2.600 0.075 -1.389
O 1.934 -0.487 0.782
N 0.863 -1.498 0.704
C -0.166 -0.858 0.131
O -1.038 -0.042 1.591
N -0.350 -0.630 2.618
H -2.018 0.815 -2.805
H -2.307 0.166 -1.183
H -2.361 1.901 -1.471
H 0.149 1.902 -1.938
H 2.093 1.381 0.022
H 2.320 -0.780 -1.728
H 0.406 -1.338 1.965
H -1.002 -1.469 -0.171
H 0.170 0.063 3.148
H -0.973 -1.153 3.226

Product (Å), 17.3 kcal/mol from the start
C -1.755 0.893 -1.815
C -0.296 1.021 -1.538
C 0.417 0.186 -0.776
C 1.879 0.301 -0.442
O 2.742 0.074 -1.513
O 2.060 -0.680 0.591
N 0.913 -1.510 0.668
C -0.011 -1.003 -0.071
O -1.435 0.169 1.908
N -0.623 -0.426 2.842
H -1.936 0.745 -2.880
H -2.201 0.072 -1.260
H -2.268 1.809 -1.524
H 0.219 1.872 -1.971
H 2.170 1.263 -0.028
H 2.447 -0.715 -1.976
H 0.067 -1.050 2.387
H -0.971 -1.486 -0.113
H -0.098 0.269 3.380
H -1.161 -0.983 3.509

Bond lengths, start to saddle to product (Å; atoms in order): N7–H17 1.01, 1.35, 1.97; C8–O9 1.43, 1.89, 2.71; N10–H17 2.39, 1.22, 1.04


CSCC1(C)CCC1=S → C=C(C)CSC.C=C=S (retro-[2+2] cycloaddition)

Start (Å)
C 1.223 0.914 2.481
S 1.887 1.149 0.822
C 0.364 1.142 -0.149
C -0.035 -0.197 -0.785
C 1.027 -0.712 -1.731
C -1.499 -0.095 -1.314
C -2.000 -0.767 -0.011
C -0.571 -1.199 0.233
S 0.100 -2.434 1.016
H 0.714 -0.041 2.573
H 0.553 1.730 2.742
H 2.075 0.928 3.157
H 0.509 1.856 -0.961
H -0.440 1.529 0.480
H 1.216 0.018 -2.519
H 1.955 -0.893 -1.191
H 0.710 -1.648 -2.190
H -1.651 -0.731 -2.184
H -1.863 0.909 -1.524
H -2.327 -0.039 0.734
H -2.734 -1.565 -0.074

Saddle point (Å), 49.7 kcal/mol above the start
C 1.078 0.638 2.158
S 1.686 1.519 0.708
C 0.305 1.348 -0.440
C 0.001 -0.062 -0.920
C 1.191 -0.799 -1.480
C -1.276 -0.291 -1.506
C -1.885 -0.323 0.809
C -0.885 -1.006 0.136
S -0.433 -2.614 0.337
H 0.945 -0.424 1.958
H 0.148 1.074 2.517
H 1.844 0.766 2.919
H 0.619 1.928 -1.312
H -0.577 1.837 -0.035
H 1.653 -0.163 -2.238
H 1.920 -0.997 -0.700
H 0.895 -1.743 -1.925
H -1.442 -1.181 -2.094
H -2.043 0.469 -1.516
H -2.065 0.733 0.679
H -2.468 -0.851 1.551

Product (Å), 20.9 kcal/mol from the start
C 0.621 0.753 1.930
S 1.864 1.555 0.906
C 0.884 1.817 -0.596
C 0.368 0.556 -1.225
C 1.383 -0.460 -1.648
C -0.944 0.375 -1.398
C -2.428 -1.630 1.198
C -1.401 -2.338 0.796
S -0.176 -3.168 0.318
H 0.341 -0.219 1.528
H -0.264 1.382 2.022
H 1.064 0.619 2.914
H 1.569 2.328 -1.277
H 0.061 2.495 -0.370
H 0.910 -1.300 -2.154
H 2.116 -0.012 -2.322
H 1.935 -0.832 -0.784
H -1.330 -0.521 -1.868
H -1.658 1.128 -1.090
H -2.557 -0.621 0.834
H -3.142 -2.049 1.891

Bond lengths, start to saddle to product (Å; atoms in order): C4–C8 1.52, 1.67, 3.95; C6–C7 1.55, 2.39, 3.60


C=CC/C=C/COC=C → C=CCC(C=C)CC=O ([3,3] sigmatropic shift)

Start (Å)
C -0.055 1.225 0.363
C 0.707 0.320 -0.249
C 1.020 0.375 -1.708
O 0.590 -0.802 -2.395
C -0.758 -0.912 -2.517
C -1.345 -2.032 -2.930
C -0.400 1.242 1.826
C 0.036 0.026 2.580
C 0.911 0.042 3.583
H -0.466 2.040 -0.227
H 1.131 -0.510 0.305
H 2.095 0.415 -1.876
H 0.564 1.258 -2.164
H -1.322 -0.018 -2.275
H -2.415 -2.050 -3.053
H -0.772 -2.918 -3.156
H -1.485 1.353 1.914
H 0.030 2.135 2.286
H -0.404 -0.917 2.272
H 1.372 0.966 3.910
H 1.186 -0.863 4.104

Saddle point (Å), 29.9 kcal/mol above the start
C -0.173 0.818 0.030
C 1.132 0.528 -0.326
C 1.600 0.902 -1.581
O 0.646 -0.319 -2.732
C -0.597 -0.158 -2.472
C -1.194 -0.688 -1.347
C -0.774 0.447 1.364
C -0.229 -0.812 1.962
C 0.474 -0.858 3.091
H -0.654 1.649 -0.470
H 1.669 -0.230 0.231
H 2.591 0.619 -1.900
H 1.188 1.777 -2.062
H -1.155 0.587 -3.051
H -2.251 -0.533 -1.179
H -0.714 -1.507 -0.834
H -1.857 0.366 1.253
H -0.594 1.277 2.053
H -0.428 -1.733 1.425
H 0.696 0.042 3.650
H 0.844 -1.793 3.486

Product (Å), -16.7 kcal/mol from the start
C -0.359 0.480 -0.308
C 1.136 0.601 -0.327
C 1.795 1.645 -0.825
O 0.010 -1.295 -3.350
C -0.499 -0.482 -2.621
C -0.809 -0.709 -1.167
C -0.902 0.376 1.131
C -0.477 -0.862 1.858
C 0.345 -0.871 2.906
H -0.779 1.390 -0.747
H 1.690 -0.234 0.090
H 2.875 1.682 -0.824
H 1.269 2.493 -1.247
H -0.785 0.516 -3.009
H -1.895 -0.825 -1.080
H -0.340 -1.641 -0.854
H -1.993 0.407 1.080
H -0.575 1.254 1.689
H -0.871 -1.805 1.496
H 0.759 0.047 3.301
H 0.621 -1.793 3.397

Bond lengths, start to saddle to product (Å; atoms in order): C3–O4 1.43, 1.93, 4.27; C1–C6 4.81, 2.28, 1.53